Calculated barriers for different R in [R]c1ccccn1 with hydroxide (hydrogen transfer between molecules) (gas phase, no zero-point energy; relative to the pair in contact; products in contact; lowest routes found; ±0.7 kcal/mol)

R = fluoromethyl: FCc1ccccn1.[OH-] → FCC1=CC=C=C[N-]1.O

| R | barrier relative to R = H (kcal/mol) | reaction energy (kcal/mol) |
|---|---|---|
| nitro | -3.6 | -1.8 |
| 4-cyanophenyl | -3.3 | -0.9 |
| acetyl | -3.0 | -0.3 |
| difluoromethyl | -2.6 | 0.3 |
| 4-aminophenyl | -2.1 | 1.4 |
| ethynyl | -1.7 | 1.3 |
| silyl | -1.7 | 1.4 |
| propynyl | -1.2 | 2.0 |
| H | 0.0 | 4.0 |
| fluoromethyl | 1.4 | 5.0 |
| aminomethyl | 7.8 | 11.1 |
(R = H: 5.7 kcal/mol)